[1,2] shift of a group, calculated barrier and reaction energy (electronic energies, gas phase; closed-shell steps only; from a machine-learned potential)

(barrier, reaction energy; kcal/mol)
C/C(O)=N\C1=C(F)NC1 | C/C(O)=N/[C]C1(F)CN1 | 57.0 ± 0.7 | 35.0 ± 0.7
CC1(C)CCCPC1Br | CC1(C)C=[PH](Br)CCC1 | 45.3 ± 0.6 | 9.4 ± 0.7
C[C@H]1CC[C@@H]1PN | CC1CCC=[PH]1N | 63.0 ± 2.1 | 6.8 ± 0.5
CNO[C@]1(C)C[C@@H]1CN | C[NH+]([O-])C1(C)CC1CN | 66.2 ± 2.1 | 9.4 ± 0.6
C=C1OCCCC1(C)N=S | C=C1OCCC[N+]([S-])=C1C | 54.0 ± 2.1 | -13.4 ± 2.1
CC1(C(=O)F)NCS1 | CC1=[NH+]CSC1([O-])F | 29.5 ± 0.6 | 15.3 ± 0.6